Calculated reactions, lowest barriers found (gas phase, no zero-point energy; products apart; closed-shell steps only; from a machine-learned potential, ±0.6 kcal/mol)

Start: OB1S[C@@]2(Br)CCC[C@@H]12

| product | barrier (kcal/mol) | reaction energy (kcal/mol) | kind |
|---|---|---|---|
| OB(Br)C1CCCC1=S | 42 | -9 |  |
| BrC1=CCCC1.OB=S | 44 | 22 | retro-[2+2] cycloaddition |
| Br.OB1SC2=C1CCC2 | 47 | 34 | loss of hydrogen bromide |
| Br.OB1SC2=CCCC12 | 51 | 31 | loss of hydrogen bromide |
| O[B-]1=C2CCCC2(Br)[SH+]1 | 75 | 53 | hydrogen shift |

Start: C[C@@H]1C[C@]1(Cl)C#CC#N

| product | barrier (kcal/mol) | reaction energy (kcal/mol) | kind |
|---|---|---|---|
| CC/C=C(\Cl)C#CC#N | 58 | -8 |  |